Substituent effects on [R]c1ccccn1 with hydrazoic acid ([3+2] cycloaddition), computed (electronic energies, gas phase; relative to separate molecules; lowest routes found; machine-learned potential, ±0.7 kcal/mol)

R = methyl: Cc1ccccn1.[N-]=[N+]=N → CC1=C[C@H]2NN=N[C@H]2C=N1

barrier, reaction energy (kcal/mol)
carbamoyl: 34, 10
methyl: 35, 9
H: 35, 10
fluoro: 36, 12
trifluoromethoxy: 36, 13